Lowest calculated barriers found (electronic energies, gas phase; reactants and products apart; closed-shell steps only)

product, barrier, reaction energy (kJ/mol)

C[C@H]1[C@@H]2N=C(F)C[C@]12Br
C/C=C1/CC(F)=NC1Br	160 ± 9	-40 ± 3
C[C@H]1C=NC(F)=C[C@H]1Br	236 ± 3	-36 ± 3
CC1=C(Br)CC(F)N=C1	246 ± 3	-41 ± 3
C=C(F)/N=C\C(Br)=C\C	256 ± 3	69 ± 3
C[C@H]1C=N[C@H](F)C=C1Br	263 ± 3	-23 ± 3

CC(C)(CS)SCS
C=S.CC(C)(S)CS	176 ± 2	97 ± 2
CC(C)(S)CSCS	244 ± 3	-3 ± 2
C=C(C)CS.SCS	286 ± 2	93 ± 2
CC(C)CS.S=CS	295 ± 9	63 ± 2
C=S.CC(C)SCS	326 ± 2	109 ± 2
CC(C)(CS)CSS	359 ± 2	-31 ± 2

CC1NC1=C=O.CN(C)CO
C[C@H]1N[C@H]1C(=O)OCN(C)C	129 ± 3	-245 ± 3  (addition)

C[C@H]1O[C@](C)(Br)N1C=C=O
C/C=N/C=C=O.CC(=O)Br	164 ± 3	-13 ± 3  (retro-[2+2] cycloaddition)
C=COC(C)(Br)/N=C\C=O	236 ± 3	19 ± 3
C=C(Br)OC(C)/N=C\C=O	259 ± 3	22 ± 3
C=COC(C)(Br)/N=C/C=O	284 ± 3	-9 ± 3

CC(C)C#CCP(O)Br
C=C=CC(C)C.O=PBr	100 ± 3	76 ± 3
Br.CC(C)C#CCP=O	205 ± 3	167 ± 3  (loss of hydrogen bromide)
Br.CC(C)C#C/C=P/O	243 ± 3	170 ± 3  (loss of hydrogen bromide)
CC(C)/C(Br)=C1\CP1O	258 ± 3	85 ± 3

CP1C=CCC=N1
C.c1ccpnc1	235 ± 2	-8 ± 2  (loss of methane)
CP1C2CC=CN21	271 ± 2	67 ± 2
CP1C2C=CCN21	280 ± 9	72 ± 2